Calculated reaction path (electronic energies, gas phase; machine-learned potential, ±3 kJ/mol)

CC[Si]1(O)C(C)=C1N=O → C/C=[Si](\O)C(C)=C=NO

Start (Å)
C -0.658 1.779 2.241
C -1.000 1.296 0.827
Si 0.409 0.464 -0.033
O 1.648 1.527 0.018
C 0.263 -0.845 -1.248
C 0.082 -1.478 -2.585
C 0.630 -1.327 -0.033
N 1.053 -2.600 0.404
O 0.150 -3.402 0.576
H -0.358 0.949 2.880
H 0.159 2.496 2.222
H -1.520 2.259 2.704
H -1.319 2.139 0.210
H -1.832 0.591 0.848
H 2.485 1.254 -0.359
H 0.748 -1.021 -3.315
H -0.937 -1.317 -2.935
H 0.273 -2.549 -2.554

Saddle point (Å), 131 kJ/mol above the start
C -0.888 1.551 2.159
C -0.868 0.667 0.922
Si 0.551 0.542 -0.130
O 1.948 1.094 0.479
C 0.556 -0.716 -1.435
C 0.479 -0.821 -2.927
C 0.325 -1.613 -0.487
N 0.270 -2.131 0.662
O -0.842 -1.910 1.390
H 0.063 1.508 2.690
H -1.090 2.595 1.920
H -1.663 1.212 2.844
H -1.790 0.684 0.340
H -0.919 -0.668 1.254
H 2.767 0.758 0.112
H 1.418 -0.517 -3.386
H -0.306 -0.175 -3.319
H 0.264 -1.844 -3.224

Product (Å), 66 kJ/mol from the start
C -0.635 2.466 1.975
C -0.669 1.244 1.100
Si 0.546 0.664 0.070
O 1.920 1.490 -0.227
C 0.440 -0.912 -0.884
C 0.819 -0.998 -2.348
C -0.014 -1.958 -0.226
N -0.305 -2.949 0.449
O -1.675 -3.256 0.593
H 0.317 2.988 1.901
H -1.421 3.173 1.705
H -0.787 2.200 3.023
H -1.577 0.648 1.113
H -2.167 -2.552 0.146
H 2.729 0.997 -0.364
H 1.824 -0.607 -2.505
H 0.141 -0.399 -2.954
H 0.791 -2.027 -2.700

Changing bonds at start, saddle and product (Å; atoms numbered as listed): C2–H14 1.09, 1.38, 4.19; Si3–C7 1.80, 2.20, 2.70; O9–H14 4.47, 1.25, 0.97